Easiest reactions found, calculated (electronic energies, gas phase; relative to the pair in contact; products in contact)

Reactions of O=CC[SiH2]B(O)O.[Cl-]
→ [O-]CC[SiH](Cl)B(O)O: barrier 46 ± 1 kcal/mol   energy change 27 ± 1 kcal/mol
→ C=C([O-])[SiH](Cl)B(O)O.[H][H]: barrier 83 ± 2 kcal/mol   energy change 34 ± 1 kcal/mol

---

Reactions of C=[N+]([O-])[O-].COCC(=O)OC(C)=O
→ C=C([O-])OC(=O)COC.C=[N+]([O-])O: barrier 15 ± 1 kcal/mol   energy change 12 ± 1 kcal/mol
→ C=[N+]([O-])O.CO/C=C(\[O-])OC(C)=O: barrier 16 ± 1 kcal/mol   energy change 13 ± 1 kcal/mol
→ C=C([O-])OC(=O)COC.C[N+](=O)[O-]: barrier 18 ± 1 kcal/mol   energy change 6 ± 1 kcal/mol
→ C=[N+]([O-])O.CC(=O)OC(=O)C=O.[CH3-]: barrier 62 ± 2 kcal/mol   energy change 45 ± 2 kcal/mol

---

Reactions of C=CCCC(=O)F.C=[N+]([O-])[O-]
→ C=CCCC([O-])(F)C[N+](=O)[O-]: barrier 7 ± 1 kcal/mol   energy change -5 ± 1 kcal/mol
→ C=CO[N+](=C)[O-].[CH2-]CC(=O)F: barrier 85 ± 1 kcal/mol   energy change 76 ± 1 kcal/mol
→ C=CCCC[N+](=O)[O-].[C-]#[O+].[F-]: barrier 85 ± 1 kcal/mol   energy change 2 ± 1 kcal/mol